Isomers, calculated energies in kcal/mol (gas phase, no zero-point energy; best shapes found)

isomer,energy
O=C(Br)SC/C(O)=N/O,0.0
O=C(Br)SC/C(O)=N\O,4.8 ± 0.6
O=C(CNO)OC(=S)Br,25.6 ± 0.6
O[C@]12CN1O[C@](S)(Br)O2,45.9 ± 0.6
ON1CC1(O)OC(=S)Br,48.6 ± 0.6

isomer,energy
COC(=O)/C=C(\O)C[S-],0.0
CO/C([O-])=C\C(=O)CS,0.7 ± 0.6
CO/C(=C\C(=O)[O-])CS,14.9 ± 0.6
CO/C([O-])=C\C(O)=C/S,17.3 ± 0.6

isomer,energy
CCC1SCC1=S,0.0
C=C(S)C(C)C=S,6.7 ± 0.5
C=CC1(S)CSC1,8.8 ± 0.5
C[C@H]1[C@@H]2SC[C@]12S,14.5 ± 0.5
C[C@H]1C=[S+]C[C@@H]1[S-],30.1 ± 2.1
CC1=CC1(S)CS,34.0 ± 0.5

isomer,energy
CNCC1=NNC(O)C1,0.0
CN1C/C(=N/N)CC1O,3.0 ± 0.6
CNC/C(CC=O)=N/N,10.6 ± 0.6
CNC[C@]1(N=N)C[C@H]1O,34.5 ± 0.6

isomer,energy
CC[Si]([SiH3])(CC)SC,0.0
CC[Si@H](SC)[C@@H](C)[SiH3],0.0
CC[SiH2]C(C)[SiH2]SC,1.6 ± 0.6

isomer,energy
CC(=O)C(C)C=P,0.0
CC(=O)[C@H]1C[C@H]1P,6.0 ± 0.5
C=C(O)[C@H]1C[C@H]1P,19.2 ± 0.5
C/C(O)=C1\CC1P,25.9 ± 0.5